Isomers, calculated energies in kJ/mol (gas phase, no zero-point energy; best shapes found; ±2 kJ/mol)

CC1=CCSC(C)S1  0
C=C1CCSCCS1  33
C=CSCCC(C)=S  82
C=CSC/C=C(\C)S  100
C=CSCCC(=C)S  103

---

Cc1ncsc1S  0
CC1=NCSC1=S  17
Cc1[nH+]csc1[S-]  56
C=C1NCSC1=S  75
C=NC1(C)SC1=S  154
Cc1nc[sH+]c1[S-]  223
CC(=C=S)N1CS1  260